Easiest reactions found, calculated (gas phase, no zero-point energy; products apart; ±0.7 kcal/mol)

N/C=C1/NSN(O)C1CO

| product | barrier (kcal/mol) | reaction energy (kcal/mol) |
|---|---|---|
| N/C=C1/NSN=C1CO.O | 47.2 | -33.6 |
| N/C=C(/NS)C(CO)N=O | 58.4 | 17.9 |